Computed reactions, easiest found (gas phase, no zero-point energy; relative to separate molecules; products apart, ions in contact; ±0.7 kcal/mol)

Reactions of CSCC(=O)P.O=C(Cl)CCCl
  CSCC(=O)[PH2](Cl)C(=O)CCCl   barrier 19.1 kcal/mol   reaction energy 6.4 kcal/mol
  C[S+]1CC(=O)P1.O=CCCCl.[Cl-]   barrier 41.5 kcal/mol   reaction energy 21.9 kcal/mol

Reactions of CO/C(N)=N/N.NN1C=C1O
  COC(=N)N(N)[C@H]1[C@H](O)N1N   barrier 33.5 kcal/mol   reaction energy -51.3 kcal/mol

Reactions of CCC(=C=N)OC(C)(C)N
  CC(C)=N.CCC(=O)C=N   barrier 33.8 kcal/mol   reaction energy -9.7 kcal/mol
  C=C(C)N.CCC(=O)C=N   barrier 39.4 kcal/mol   reaction energy -5.9 kcal/mol
  C=C(C)N.CCC(O)=C=N   barrier 46.3 kcal/mol   reaction energy 19.4 kcal/mol
  C=C(C)OC(=C=N)CC.N   barrier 76.5 kcal/mol   reaction energy 20.1 kcal/mol

Reactions of BC(C)C(=C)C=C
  C=C1CCBC1C   barrier 18.9 kcal/mol   reaction energy -23.1 kcal/mol
  C=C[C@]1(C)B[C@H]1C   barrier 27.0 kcal/mol   reaction energy 15.2 kcal/mol